Computed activation energies (gas phase, no zero-point energy; relative to separate molecules; closed-shell steps only)

{"reactant": "CC1=C(SN)N1C", "reactions_kj_mol": [{"product": "C/N=C(/C)[C]SN", "barrier": 43, "error": 2, "type": "ring opening"}, {"product": "CN1[C-]2S[NH2+]C21C", "barrier": 154, "error": 2, "type": "ring closure (ring of 4)"}]}
{"reactant": "CC1(C(F)F)CCC12CC2", "reactions_kj_mol": [{"product": "C=C[C@H]1CC[C@@]1(C)C(F)F", "barrier": 294, "error": 9}, {"product": "C=C1CCCC1(C)C(F)F", "barrier": 325, "error": 9}, {"product": "CCCC1=C(C(F)F)CC1", "barrier": 413, "error": 9}, {"product": "C=C(CCC1CC1)C(F)F", "barrier": 421, "error": 3}, {"product": "CC(CCC1=CC1)C(F)F", "barrier": 453, "error": 3}, {"product": "CCC(C)(C1=CC1)C(F)F", "barrier": 467, "error": 3}]}
{"reactant": "C1CN2CC(O1)S2", "reactions_kj_mol": [{"product": "[S-]N1CC=[O+]CC1", "barrier": 107, "error": 9, "type": "ring opening"}, {"product": "SC1CN=CCO1", "barrier": 157, "error": 9}]}
{"reactant": "O=C1CCOCC=C1S", "reactions_kj_mol": [{"product": "OC1=C2SC2COCC1", "barrier": 146, "error": 9}, {"product": "O[C@]12CCOC[C@H]1C2=S", "barrier": 166, "error": 3}, {"product": "C=CC(S)C(=O)CC=O", "barrier": 240, "error": 3}, {"product": "C=CC(=O)/C(S)=C\\CO", "barrier": 246, "error": 3}, {"product": "O=C1CCOCCC1=S", "barrier": 252, "error": 3, "type": "[1,3] hydrogen shift"}, {"product": "OC1=CCOCC=C1S", "barrier": 274, "error": 3, "type": "[1,3] hydrogen shift"}, {"product": "OC1=C(S)C=COCC1", "barrier": 346, "error": 9, "type": "[1,5] hydrogen shift"}]}
{"reactant": "C=C(N)CC(C)(C)[SiH2]P", "reactions_kj_mol": [{"product": "CC1(C)CC(C)(N)P[SiH2]1", "barrier": 150, "error": 3}, {"product": "CC1(C)C[C@H](N)C[Si@H]1P", "barrier": 196, "error": 3}, {"product": "C=C(C)N.C=C(C)[SiH2]P", "barrier": 232, "error": 3}, {"product": "C=C(C)N.CC(C)=[SiH]P", "barrier": 264, "error": 3}, {"product": "CC(=N)CC(C)(C)[SiH2]P", "barrier": 270, "error": 3, "type": "[1,3] hydrogen shift"}, {"product": "CC1(C)C[C@](C)(N)[Si@@H]1P", "barrier": 306, "error": 3}]}
{"reactant": "CO[C@H]1C=C(Cl)C[C@@H]1O", "reactions_kj_mol": [{"product": "C=O.O[C@@H]1C=C[C@H](Cl)C1", "barrier": 216, "error": 3, "type": "loss of formaldehyde"}, {"product": "COC(C=O)/C=C(\\C)Cl", "barrier": 367, "error": 3}, {"product": "COC/C=C(/Cl)CC=O", "barrier": 374, "error": 3}]}
{"reactant": "C=C(C)/C(Cl)=C\\O", "reactions_kj_mol": [{"product": "CC(C)=C(Cl)C=O", "barrier": 97, "error": 2, "type": "[1,5] hydrogen shift"}, {"product": "CC1=C(Cl)C(O)C1", "barrier": 215, "error": 2, "type": "ring closure (ring of 4)"}]}
{"reactant": "COOC(=O)O.OC1(O)OO1", "reactions_kj_mol": [{"product": "C=O.O=C(O)O.OC1(O)OO1", "barrier": 188, "error": 2, "type": "loss of formaldehyde"}]}
{"reactant": "C[C@@](F)(P)[C@@H]1NO[C@]1(C)Cl", "reactions_kj_mol": [{"product": "CC(=O)Cl.CC(F)(P)C=N", "barrier": 169, "error": 9, "type": "retro-[2+2] cycloaddition"}]}
{"reactant": "CC1(Br)SC1=O", "reactions_kj_mol": [{"product": "CC(=S)C(=O)Br", "barrier": 78, "error": 2}, {"product": "CC(=S)Br.[C-]#[O+]", "barrier": 111, "error": 2, "type": "retro-[2+1] cycloaddition"}, {"product": "C=C(Br)C(=O)S", "barrier": 191, "error": 9}, {"product": "CC(=O)C(=S)Br", "barrier": 215, "error": 2}, {"product": "C=C(Br)C(O)=S", "barrier": 224, "error": 2}]}
{"reactant": "CC12CCON1S2", "reactions_kj_mol": [{"product": "CC1=[N+]([S-])OCC1", "barrier": 134, "error": 2, "type": "ring opening"}, {"product": "CN1OCCC1=S", "barrier": 207, "error": 2}, {"product": "CC1=CCON1S", "barrier": 225, "error": 2}, {"product": "CSC1=NOCC1", "barrier": 228, "error": 9}, {"product": "CC1=NOCCS1", "barrier": 246, "error": 9}]}
{"reactant": "C=C1PC1=N.O=C1NCN1", "reactions_kj_mol": [{"product": "C1NC2(N1)NC1=[PH]=C1CO2", "barrier": 165, "error": 3, "type": "[5+2] cycloaddition"}, {"product": "C=C1P/C1=N/C(=O)NCN", "barrier": 203, "error": 3}, {"product": "C=C1C(=N)P1NCNC=O", "barrier": 265, "error": 3}]}